Calculated reaction path (gas phase, no zero-point energy; ±0.6 kcal/mol)

CCC(=S)CSCC[SiH3] → C=C(S)CC.[SiH3]CC=S

23
reactant, positions in Å
C 2.9 -1.6 1.7
C 2.5 -0.4 0.8
C 1.1 -0.1 1.0
S 0.5 1.0 2.1
C 0.1 -0.8 0.1
S 0.1 -0.1 -1.6
C -0.7 1.5 -1.2
C -2.1 1.4 -0.7
Si -3.2 0.2 -1.6
H 2.8 -1.4 2.7
H 2.3 -2.5 1.4
H 4.0 -1.9 1.5
H 2.7 -0.7 -0.3
H 3.1 0.4 1.0
H -0.9 -0.9 0.5
H 0.5 -1.9 -0.1
H -0.7 2.0 -2.2
H -0.1 2.1 -0.6
H -2.6 2.4 -0.7
H -2.1 1.1 0.4
H -4.6 0.5 -1.3
H -3.0 0.3 -3.0
H -3.0 -1.2 -1.2

23
transition state, 39.5 kcal/mol above the reactant
C 3.2 -1.5 1.7
C 2.6 -0.5 0.7
C 1.1 -0.3 0.9
S 0.5 1.2 1.5
C 0.2 -1.2 0.4
S -0.1 -0.1 -1.6
C -0.8 1.3 -1.1
C -2.3 1.4 -0.7
Si -3.5 0.5 -1.9
H 3.0 -1.2 2.7
H 2.7 -2.5 1.6
H 4.2 -1.7 1.6
H 2.8 -0.8 -0.3
H 3.1 0.4 0.8
H -0.8 -1.2 0.7
H 0.6 -2.1 -0.1
H -0.4 2.3 -1.5
H -0.2 1.5 0.3
H -2.6 2.5 -0.7
H -2.4 1.0 0.3
H -4.8 0.9 -1.5
H -3.2 0.8 -3.3
H -3.3 -1.0 -1.7

23
product, 22.0 kcal/mol relative to the reactant
C 3.3 -1.5 2.8
C 3.1 -1.4 1.3
C 1.7 -1.3 0.9
S 0.9 0.2 1.4
C 1.0 -2.2 0.1
S -0.6 0.3 -2.1
C -1.4 1.7 -2.1
C -2.6 2.1 -1.2
Si -4.2 1.8 -2.3
H 3.0 -0.5 3.3
H 2.7 -2.3 3.2
H 4.3 -1.6 3.0
H 3.5 -2.4 0.8
H 3.7 -0.6 0.9
H -0.0 -2.0 -0.1
H 1.5 -3.1 -0.2
H -1.1 2.5 -2.7
H -0.2 0.2 0.7
H -2.6 3.1 -0.9
H -2.7 1.4 -0.4
H -5.4 2.2 -1.5
H -4.1 2.6 -3.5
H -4.2 0.3 -2.6

Changing bonds at start, saddle and product (Å; atoms numbered as listed): C5-S6 1.82, 2.29, 3.72; C7-H18 1.09, 1.55, 3.43; S4-H18 2.92, 1.47, 1.34


[O-]CC(Cl)B(O)O → [O-]B(O)C(Cl)CO ([1,5] hydrogen shift)

12
reactant, positions in Å
O 2.6 -0.1 0.7
C 1.5 -0.1 -0.0
C 0.1 0.0 0.7
Cl -0.1 -1.4 1.8
B -1.1 0.2 -0.3
O -2.2 -0.6 -0.2
O -1.1 1.1 -1.3
H 1.5 0.8 -0.7
H 1.4 -0.9 -0.7
H 0.2 0.9 1.4
H -2.1 -1.2 0.6
H -0.2 1.4 -1.4

12
transition state, 2.3 kcal/mol above the reactant
O 2.5 0.5 0.6
C 1.5 -0.1 -0.1
C 0.1 -0.1 0.6
Cl -0.2 -1.7 1.5
B -1.1 0.3 -0.2
O -2.3 -0.3 -0.1
O -1.0 1.3 -1.1
H 1.3 0.3 -1.1
H 1.7 -1.2 -0.3
H 0.3 0.6 1.4
H -2.3 -1.0 0.6
H -0.1 1.6 -1.2

12
product, -27.1 kcal/mol relative to the reactant
O 1.7 1.0 -0.5
C 1.3 -0.3 -0.2
C 0.0 -0.2 0.6
Cl -0.4 -2.0 1.1
B -1.1 0.6 -0.2
O -2.4 0.1 -0.1
O -0.8 1.6 -0.9
H 1.2 -0.9 -1.1
H 2.1 -0.8 0.4
H 0.2 0.2 1.6
H -2.4 -0.7 0.4
H 0.9 1.5 -0.7

Changing bonds at start, saddle and product (Å; atoms numbered as listed): O7-H12 0.96, 0.96, 1.64; O1-H12 3.81, 3.34, 1.00